Isomers, calculated energies in kcal/mol (gas phase, electronic energies; best shapes found; from a machine-learned potential, ±0.8 kcal/mol)

isomer,energy
C[C@@H]1C[C@H](N)[C@@H](C=O)[C@@]1(F)Cl,0.0
CC(C)C(F)(Cl)/C(C=O)=C/N,1.3
CC(C)C(F)(Cl)/C(C=N)=C/O,7.2
CC(C)/C(F)=C(/C=O)C(N)Cl,10.1